Isomers, calculated energies in kcal/mol (gas phase, no zero-point energy; best shapes found; ±0.6 kcal/mol)

C=C/C(O)=C(\CF)CCN=C < C=CC(=O)C1(CF)CCN1C < C=C=C(O)C1(CF)CCN1C
0, 6, 30

[N-]=[N+]=NCN ≈ N=N/N=C/N < C=N/N=N\N
0, 0, 22

C#CC1=CC(=O)OC1(C)C < C#CC1=CC(=O)C(C)(C)O1 < C#CC(O)(C=C=O)C(=C)C < C#CC1(C=C=O)OC1(C)C < CC1(C)OC=C=C1C=C=O
0, 14, 47, 50, 52

BN/C=N/C1CC[SiH2]C1 < BNC1=NC(C)CC[SiH2]1 < B/N=C/NC1CC[SiH2]C1
0, 3, 12

C/C=C(\C)[SiH](CC)OC < C[C@H]1CO[C@@H](C)[SiH2][C@@H]1C < CO[C@H]1C[C@@H](C)[C@H](C)[SiH2]1 < C/C=C(\C)[SiH2]C(C)OC
0, 26, 31, 44

Cc1ccc(CS)cc1 < CC1=CCC2(C=C1)CS2 < SCC1=C[C@H]2C[C@H]2C=C1
0, 28, 37